Calculated reactions (gas phase, electronic energies; relative to the pair in contact; products in contact; ±2 kJ/mol)

O=CC(=O)[CH3:1].O=N[O-:2] → O=CC([O-])=[CH2:1].O=N[OH:2] (hydrogen transfer between molecules): broken C1-H3; formed O2-H3; ΔE = 45 kJ/mol   activation energy 53 kJ/mol

O=C([CH3:1])[CH:2]=[O:3].O=[N:4][O-] → O=[N+:4]([O-])[CH:2](C([O-])=[CH2:1])[OH:3] (addition): broken C1-H5; formed C2-N4, O3-H5; ΔE = 9 kJ/mol   activation energy 104 kJ/mol